Addition, calculated (gas phase, electronic energies; relative to the pair in contact; closed-shell steps only; from a machine-learned potential, ±0.6 kcal/mol)

barrier, reaction energy in kcal/mol
C=[N+]([O-])[O-].CS(=O)(=O)c1ccco1 | CS(=O)([O-])=C1OC=CC1C[N+](=O)[O-] | 22.9 | 12.9
C=[N+]([O-])[O-].S=C=NCBr | C=[N+]([O-])O/C([S-])=N\CBr | 6.4 | -1.5
C=[N+]([O-])[O-].S=C=NCBr | [O-]N([O-])CN(C#[S+])CBr | 27.0 | 13.2
CC(=O)CC(F)(F)F.[Cl-] | [O-]C(CCl)CC(F)(F)F | 83.0 | 42.6